Calculated reactions, lowest barriers found (gas phase, electronic energies; products apart)

# C#CCC1=C(Cl)CCC1
- C=C1CC12CCC=C2Cl: barrier 52.9 ± 0.7 kcal/mol, ΔE = +5.8 ± 0.6 kcal/mol
- ClC1=C(C2C=C2)CCC1: barrier 71.1 ± 0.6 kcal/mol, ΔE = +20.4 ± 0.6 kcal/mol
- C#C.C=C1CCC=C1Cl: barrier 85.4 ± 0.6 kcal/mol, ΔE = +24.9 ± 0.6 kcal/mol
- C#CCC1=C=CCC1.Cl: barrier 102.0 ± 2.1 kcal/mol, ΔE = +80.9 ± 2.1 kcal/mol